Loss of water, calculated reaction energy (gas phase, no zero-point energy; products apart; closed-shell steps only)

(reaction energy; kJ/mol)
C[C@@H]1CCC=C[C@@H]1O>>CC1C=CC=CC1.O  +46 ± 1
CO[C@]1(O)C[C@@H]2O[C@@H]2C1>>COC1=C[C@@H]2O[C@@H]2C1.O  +65 ± 2
C/N=C/C(O)/C(C)=C\CO>>C=CC(=C)C(O)/C=N/C.O  +46 ± 3
CO[C@@H](F)C[C@@H](Br)NO>>COC(F)CC(=N)Br.O  -109 ± 3
COCC[C@@H](O)[C@H](O)F>>COCCCC(=O)F.O  -29 ± 3